Loss of carbon monoxide, calculated (gas phase, no zero-point energy; products apart; closed-shell steps only; ±0.6 kcal/mol)

reaction energy in kcal/mol
CN1COBC(=O)O1 → CN1COBO1.[C-]#[O+]: -20
CSC(=O)C(C)(O)O → CSC(C)(O)O.[C-]#[O+]: 13
CN(O)C(F)C(=O)F → CN(O)C(F)F.[C-]#[O+]: 5
NC1CC=CC1=O → C=CCC=N.[C-]#[O+]: 23
C#C[C@]1(C)C[C@H](O)C(=O)O1 → C#CC(C)(O)CC=O.[C-]#[O+]: 21
C=NCCC(N)(N)C(=O)C=O → C=NCCC(N)(N)[C]O.[C-]#[O+]: 45